Computed reactions, easiest found (gas phase, electronic energies; relative to the pair in contact; products in contact; closed-shell steps only; ±2 kcal/mol)

Reactions of C=[N+]([O-])[O-].COC(=O)C=O
* C=[N+]([O-])OC=O.O=C=O.[CH3-], energy change 56.8 kcal/mol; barrier 57.1 kcal/mol  (loss of carbon dioxide)